Calculated start, saddle point and product (gas phase, no zero-point energy; ±0.6 kcal/mol)

C/C=C1\CC=CSC1 → C/C=C1/[CH-][S+]=CCC1 (hydrogen shift)

Start (Å)
C 1.998 -1.721 0.173
C 1.298 -0.584 0.845
C 0.100 -0.070 0.547
C -0.808 -0.557 -0.547
C -1.413 0.552 -1.363
C -1.320 1.860 -1.101
S -0.562 2.581 0.297
C -0.444 1.089 1.325
H 2.110 -2.562 0.859
H 3.003 -1.422 -0.127
H 1.475 -2.079 -0.709
H 1.835 -0.131 1.673
H -1.615 -1.154 -0.104
H -0.276 -1.230 -1.218
H -1.949 0.258 -2.257
H -1.742 2.586 -1.781
H 0.202 1.348 2.161
H -1.445 0.873 1.700

Saddle point (Å), 53 kcal/mol above the start
C 1.862 -1.948 0.491
C 1.294 -0.676 1.038
C 0.278 0.003 0.490
C -0.478 -0.387 -0.756
C -1.627 0.620 -0.913
C -1.310 1.980 -1.119
S -0.384 2.643 0.122
C -0.329 1.207 1.095
H 1.909 -2.718 1.263
H 2.880 -1.798 0.128
H 1.267 -2.331 -0.335
H 1.749 -0.281 1.939
H -0.894 -1.392 -0.659
H 0.160 -0.380 -1.641
H -2.468 0.249 -1.490
H -1.761 2.645 -1.839
H -0.033 1.440 2.113
H -1.669 0.762 0.447

Product (Å), +27 kcal/mol from the start
C 1.233 -2.247 0.903
C 1.076 -0.794 1.219
C 0.455 0.144 0.468
C -0.170 -0.145 -0.876
C -1.502 0.588 -1.085
C -1.352 2.071 -0.999
S -0.357 2.739 0.127
C 0.448 1.518 0.902
H 1.133 -2.847 1.807
H 2.221 -2.459 0.489
H 0.498 -2.600 0.183
H 1.533 -0.457 2.143
H -0.324 -1.215 -1.000
H 0.525 0.171 -1.659
H -1.927 0.316 -2.051
H -1.858 2.770 -1.644
H 1.020 1.841 1.758
H -2.205 0.245 -0.316

Changing bonds at start, saddle and product (Å; atoms numbered as listed): C8–H18 1.09, 1.55, 3.18; C5–H18 3.08, 1.37, 1.10